Substituent effects on [R]CCCl with hydrogen bromide, calculated (gas phase, no zero-point energy; relative to separate molecules; closed-shell steps only; lowest routes found; machine-learned potential, ±0.5 kcal/mol)

R = ethyl: Br.CCCCCl → CCCCBr.Cl

barrier, kcal/mol
Br.CP(C)CCCl → CP(C)CCBr.Cl: 49.3
Br.CCCl → CCBr.Cl: 55.0
Br.NCCCl → Cl.NCCBr: 55.5
Br.CCCCCl → CCCCBr.Cl: 55.6
Br.CC(=O)CCCCl → CC(=O)CCCBr.Cl: 57.7
Br.FCCCCl → Cl.FCCCBr: 59.3